Easiest reactions found, calculated (gas phase, electronic energies; products apart; machine-learned potential, ±0.02 eV)

# C[C@H]1SS[C@@]1(O)F
- CC(SS)C(=O)F: barrier 1.44 eV   ΔE -0.72 eV
- CC1SSC1=O.F: barrier 1.53 eV   ΔE -0.12 eV  (loss of hydrogen fluoride)
- CC(F)C1(O)SS1: barrier 2.74 eV   ΔE 0.23 eV